Lowest calculated barriers found (electronic energies, gas phase; products apart; closed-shell steps only; from a machine-learned potential)

Start: CC(O)(O)C1=CCON1
  CC(=O)C1=CCON1.O   barrier 46.1 ± 0.6 kcal/mol   energy change 7.0 ± 0.6 kcal/mol  (loss of water)
  C[C@]1(O)O[C@]12CCON2   barrier 46.5 ± 0.6 kcal/mol   energy change 6.0 ± 0.6 kcal/mol
  C=C/C(=[NH+]\[O-])C(C)(O)O   barrier 56.9 ± 2.1 kcal/mol   energy change 1.0 ± 0.6 kcal/mol  (ring opening)
  CC(O)(O)/C(N)=C/C=O   barrier 68.9 ± 0.6 kcal/mol   energy change -51.1 ± 0.6 kcal/mol
  C=C(O)C1=CCON1.O   barrier 73.3 ± 0.6 kcal/mol   energy change 18.1 ± 0.6 kcal/mol  (loss of water)